Calculated reaction energies (gas phase, no zero-point energy; machine-learned potential, ±0.7 kcal/mol)

Start: CN(C)CO/C=C/C1CO1

| product | reaction energy (kcal/mol) |
|---|---|
| CN(C)C[C@@H](C=O)[C@@H]1CO1 | -11.8 |
| CN(C)COC1C=CCO1 | -25.2 |
| CN(C)COC/C=C\C=O | -18.4 |
| CN(C)COC=C=CCO | +2.9 |